Calculated reaction path (electronic energies, gas phase; ±0.5 kcal/mol)

FC1NCCNO1 → C1=NCCNO1.F (loss of hydrogen fluoride)

Reactant (Å):
F -1.85 0.35 -1.34
C -1.07 1.05 -0.42
N 0.30 1.02 -0.76
C 0.93 -0.29 -0.58
C 0.63 -0.75 0.83
N -0.83 -0.80 0.93
O -1.30 0.57 0.85
H -1.44 2.08 -0.42
H 0.42 1.37 -1.70
H 0.56 -1.04 -1.29
H 2.01 -0.17 -0.72
H 1.00 -1.76 0.99
H 1.07 -0.07 1.56
H -1.10 -1.03 1.88

Transition state (Å), 35.3 kcal/mol above it:
F -1.70 1.28 -2.14
C -0.91 1.13 -0.16
N 0.20 0.83 -0.80
C 0.95 -0.37 -0.53
C 0.65 -0.79 0.89
N -0.80 -0.89 0.98
O -1.35 0.45 0.86
H -1.41 2.06 -0.31
H 0.02 1.15 -1.77
H 0.66 -1.16 -1.22
H 2.01 -0.16 -0.65
H 1.04 -1.79 1.10
H 1.06 -0.08 1.61
H -1.09 -1.11 1.93

Product (Å), at -3.4 kcal/mol:
F 0.34 2.06 -2.96
C -1.11 0.96 -0.02
N -0.20 0.64 -0.83
C 0.66 -0.50 -0.50
C 0.55 -0.84 0.97
N -0.88 -0.96 1.25
O -1.48 0.35 1.12
H -1.72 1.84 -0.18
H 0.12 1.55 -2.19
H 0.36 -1.35 -1.11
H 1.68 -0.23 -0.77
H 1.01 -1.80 1.19
H 1.02 -0.06 1.58
H -1.02 -1.12 2.25

Changing bonds at start, saddle and product (Å; atoms numbered as listed): F1–C2 1.39, 2.14, 3.46; N3–H9 1.01, 1.03, 1.67; F1–H9 2.52, 1.77, 0.95


C/C=C/OC(C)(O)F → CC(=O)F.CCC=O

Reactant (Å):
C -0.22 2.84 0.77
C -0.30 1.36 0.55
C 0.79 0.59 0.55
O 0.87 -0.77 0.36
C -0.09 -1.41 -0.41
C 0.32 -2.84 -0.59
O -0.29 -0.82 -1.63
F -1.28 -1.38 0.30
H 0.81 3.16 0.89
H -0.78 3.13 1.66
H -0.65 3.39 -0.07
H -1.28 0.92 0.43
H 1.77 1.01 0.72
H 1.27 -2.88 -1.12
H -0.44 -3.36 -1.16
H 0.43 -3.30 0.39
H -0.40 0.13 -1.49

Transition state (Å), 31.5 kcal/mol above it:
C -0.08 2.76 0.33
C -0.32 1.28 0.46
C 0.71 0.43 0.86
O 0.59 -0.84 0.90
C -0.39 -1.48 -0.41
C 0.39 -2.73 -0.68
O -0.49 -0.58 -1.29
F -1.53 -1.75 0.28
H 0.98 2.97 0.20
H -0.42 3.29 1.22
H -0.61 3.18 -0.52
H -1.33 0.96 0.73
H 1.72 0.82 0.97
H 1.36 -2.47 -1.10
H -0.17 -3.32 -1.40
H 0.52 -3.29 0.24
H -0.39 0.54 -0.66

Product (Å), at -8.8 kcal/mol:
C -0.09 2.81 0.86
C -0.15 1.43 0.22
C 1.04 0.61 0.60
O 0.99 -0.53 1.00
C -0.64 -1.83 -1.11
C 0.11 -3.03 -0.64
O -0.33 -1.01 -1.90
F -1.84 -1.74 -0.49
H 0.84 3.32 0.63
H -0.18 2.74 1.95
H -0.91 3.44 0.50
H -1.05 0.89 0.48
H 2.02 1.11 0.48
H 1.07 -3.07 -1.13
H -0.47 -3.92 -0.86
H 0.24 -2.95 0.44
H -0.13 1.53 -0.87

Changing bonds at start, saddle and product (Å; atoms numbered as listed): O4–C5 1.39, 1.76, 2.97; O7–H17 0.96, 1.29, 2.75; C2–H17 2.39, 1.34, 1.09